Easiest reactions found, calculated (gas phase, electronic energies; products apart, ions in contact; closed-shell steps only; from a machine-learned potential)

From O=C1NCCC1=S
→ OC1=NCCC1=S: barrier 51 ± 1 kcal/mol, ΔE = 8 ± 1 kcal/mol
→ C=C1SC1=O.C=N: barrier 72 ± 1 kcal/mol, ΔE = 61 ± 1 kcal/mol
→ N=CCC(S)=C=O: barrier 72 ± 1 kcal/mol, ΔE = 29 ± 1 kcal/mol
→ N=CCC(=S)C=O: barrier 90 ± 1 kcal/mol, ΔE = 29 ± 1 kcal/mol

From CS[B-](O)(O)[SiH2]Cl
→ CS[SiH2]B(O)O.[Cl-]: barrier 10 ± 1 kcal/mol, ΔE = -7 ± 1 kcal/mol
→ C[SiH2]Cl.OB(O)[S-]: barrier 66 ± 2 kcal/mol, ΔE = -26 ± 1 kcal/mol

From C=NC(P)CC(C)C
→ CC(C)CC1PN1C: barrier 59 ± 2 kcal/mol, ΔE = -1 ± 1 kcal/mol
→ C=N[PH2]=CCC(C)C: barrier 75 ± 1 kcal/mol, ΔE = 29 ± 1 kcal/mol
→ C=NC=P.CC(C)C: barrier 82 ± 2 kcal/mol, ΔE = 19 ± 1 kcal/mol
→ CC1(C)CNC(P)C1: barrier 92 ± 1 kcal/mol, ΔE = -13 ± 1 kcal/mol
→ C[C@@H]1CCN[C@@H](P)C1: barrier 95 ± 1 kcal/mol, ΔE = -16 ± 1 kcal/mol

From CNC#CN(C)OC
→ C=O.CN=C=CNC: barrier 19 ± 1 kcal/mol, ΔE = -33 ± 1 kcal/mol
→ CN=C=C(NC)OC: barrier 34 ± 1 kcal/mol, ΔE = -43 ± 1 kcal/mol

From C[C@@]12C[C@]1(F)C(=O)O2
→ CC(=O)CC(F)=C=O: barrier 23 ± 1 kcal/mol, ΔE = -2 ± 1 kcal/mol
→ C=C(C(C)=O)C(=O)F: barrier 45 ± 1 kcal/mol, ΔE = -35 ± 1 kcal/mol
→ C=C(F)C(C)=O.[C-]#[O+]: barrier 50 ± 1 kcal/mol, ΔE = -18 ± 1 kcal/mol
→ CC1=C(F)C1.O=C=O: barrier 51 ± 1 kcal/mol, ΔE = 4 ± 1 kcal/mol
→ C=C1CC(F)=C(O)O1: barrier 66 ± 1 kcal/mol, ΔE = -4 ± 1 kcal/mol

From CCOC(C)(O)NC
→ CCOC(C)=O.CN: barrier 35 ± 1 kcal/mol, ΔE = -2 ± 1 kcal/mol
→ C=C(O)NC.CCO: barrier 53 ± 1 kcal/mol, ΔE = 21 ± 1 kcal/mol
→ C.CCOC(=O)NC: barrier 69 ± 1 kcal/mol, ΔE = -14 ± 1 kcal/mol

From CC1(O)CC(C=O)=CN1
→ CC(=O)CC(C=N)C=O: barrier 42 ± 1 kcal/mol, ΔE = 10 ± 1 kcal/mol
→ CC(=O)C/C(C=O)=C\N: barrier 47 ± 1 kcal/mol, ΔE = -3 ± 1 kcal/mol
→ CC1=NC=C(C=O)C1.O: barrier 53 ± 1 kcal/mol, ΔE = 12 ± 1 kcal/mol
→ C=C1CC(C=O)=CN1.O: barrier 61 ± 1 kcal/mol, ΔE = 17 ± 1 kcal/mol

From O=C1CCB(O)C(=O)C1=O
→ O=C=C1CCB(O)O1.[C-]#[O+]: barrier 30 ± 1 kcal/mol, ΔE = -16 ± 1 kcal/mol
→ O=C1CCB2OC2(O)C1=O: barrier 45 ± 1 kcal/mol, ΔE = 33 ± 1 kcal/mol
→ C=CC(=O)C(=O)C(=O)BO: barrier 53 ± 1 kcal/mol, ΔE = 23 ± 1 kcal/mol
→ O=C1CCB(O)C1=O.[C-]#[O+]: barrier 55 ± 1 kcal/mol, ΔE = 2 ± 1 kcal/mol
→ O=C=CCB(O)C(O)=C=O: barrier 60 ± 1 kcal/mol, ΔE = 19 ± 1 kcal/mol
→ C=CB(O)C(=O)C(O)=C=O: barrier 72 ± 1 kcal/mol, ΔE = 18 ± 1 kcal/mol
→ O=C=CCB(O)C(=O)C=O: barrier 73 ± 1 kcal/mol, ΔE = 16 ± 1 kcal/mol
→ C=CB(O)C(=O)C(=O)C=O: barrier 73 ± 1 kcal/mol, ΔE = 19 ± 1 kcal/mol